Computed activation energies (electronic energies, gas phase; ±3 kJ/mol)

CO[C@@:1]12O[C@@H](C)[C@@H]([CH2:2]1)[S:3]2>>CO[C:1]1=[CH:2][C@@H]([SH:3])[C@H](C)O1
broken C1–S3, C2–H4; formed S3–H4
Ea = 126 kJ/mol

CO[C@@:1]12O[C@@H](C)[C@@H:3]([CH2:2]1)[S:4]2>>CO[C:1](OC(C)[CH:3]=[S:4])=[CH2:2]
broken C1–S4, C2–C3
Ea = 131 kJ/mol

CO[C@@:1]12S[C@@H]([C@H](C)[O:3]1)[CH2:2]2>>CO[C:1]1=[CH:2][C@H]([C@H](C)[OH:3])S1
broken C1–O3, C2–H4; formed O3–H4
Ea = 229 kJ/mol

CO[C@@]12C[C@@H](S1)[C@H:1]([CH3:2])[O:3]2>>CO[C@@]1([OH:3])C[C@H]([CH:1]=[CH2:2])S1
broken C1–O3, C2–H4; formed O3–H4
Ea = 282 kJ/mol

C[C@H]1[C@H]2C[C@:3]([O:2][CH3:1])(S2)[O:4]1>>C[C@@H]([C@H]1C[C:3](=[O:2])S1)[O:4][CH3:1]
broken C1–O2, C3–O4; formed C1–O4
Ea = 296 kJ/mol

---

CC[C:2](C)(C=[CH2:1])[N:3](O)[CH3:4]>>CC/[C:2](C)=C/[CH3:1].O[N:3]=[CH2:4]
broken C2–N3, C4–H5; formed C1–H5
Ea = 209 kJ/mol

C=CC(C)(CC)[N:1]([CH3:2])[OH:3]>>C=CC(C)(CC)[N:1]=[CH2:2].[OH2:3]
broken N1–O3, C2–H4; formed O3–H4
Ea = 241 kJ/mol

CN(O)[C:2](C)(C=[CH2:1])[CH2:3][CH3:4]>>CN(O)/[C:2](C)=C/[CH3:1].[CH2:3]=[CH2:4]
broken C2–C3, C4–H5; formed C1–H5
Ea = 254 kJ/mol

C=CC(C)(CC)[N:1]([CH3:2])[OH:3]>>C=CC(C)(CC)[N:1]=[O:3].[CH4:2]
broken N1–C2, O3–H4; formed C2–H4
Ea = 438 kJ/mol

CCC(C)(N(O)[CH3:3])[CH:2]=[CH2:1]>>CCC1(C)N(O)[CH2:3][CH2:1][CH2:2]1
broken C3–H4; formed C1–C3, C2–H4
Ea = 455 kJ/mol